Lowest calculated barriers found (gas phase, no zero-point energy; from a machine-learned potential, ±0.5 kcal/mol)

**CC[C@H]1C2=C(Br)[C@@H]21**
* BrC1=C[C@H]2CC[C@@H]12, barrier 26.0 kcal/mol; reaction energy -44.9 kcal/mol
* CCC1=CC=C1Br, barrier 49.8 kcal/mol; reaction energy -17.4 kcal/mol